Calculated reactions (gas phase, electronic energies)

From CN1CC[SiH2]C(O)C1=S
* CN1CC[SiH2][C@H]2O[C@]21S, activation energy 205 ± 3 kJ/mol
* C[NH+]1CC[SiH2]C(O)=C1[S-], activation energy 267 ± 3 kJ/mol  (hydrogen shift)
* C=C[SiH2]C(O)/C(S)=N/C, activation energy 280 ± 3 kJ/mol
* CN1CC[SiH]=CC1=S.O, activation energy 296 ± 3 kJ/mol  (loss of water)
* C=C[SiH2]C(O)C(=S)NC, activation energy 334 ± 3 kJ/mol
* CN(CC[SiH2-])C(=S)C=[OH+], activation energy 350 ± 9 kJ/mol  (ring opening)
* C=NC(=S)C(O)[SiH2]CC, activation energy 381 ± 9 kJ/mol